Computed reactions and their energies (gas phase, electronic energies; reactants and products apart)

C/C=C1/CCC[CH:1]([Cl:2])[CH2:3]C1 → C/C=C1/CCC[CH:1]=[CH:3]C1.[ClH:2] (loss of hydrogen chloride): broken C1-Cl2, C3-H4; formed Cl2-H4; energy change +19.8 ± 0.7 kcal/mol

C/[CH:1]=C1/CCC[CH:2](Cl)[CH2:3][CH2:4]1 → C[CH2:1]C(CCC[C:2](Cl)=[CH2:3])=[CH2:4] (rearrangement): broken C2-H5, C3-C4; formed C1-H5; energy change +18.2 ± 0.7 kcal/mol

ClC1CCC/C(=C/[CH3:1])[CH2:3][CH2:2]1 → ClC(CCCC(C=[CH2:1])=[CH2:3])[CH3:2] (rearrangement): broken C1-H4, C2-C3; formed C2-H4; energy change +14.8 ± 0.7 kcal/mol

C/[CH:1]=[C:2]1/CCC[CH:3](Cl)CC1 → C[C@H:1]1[C@H:2]2CCC[C@@:3]1(Cl)CC2 (rearrangement): broken C3-H4; formed C1-C3, C2-H4; energy change +66.2 ± 0.7 kcal/mol

CC1=C(C)[O:4][C@H:3]2[C@@H:1]1[CH2:2]2 → CC(/C(C)=[CH:1]\[CH:3]=[CH2:2])=[O:4] (rearrangement): broken C1-C2, C3-O4; energy change -9.9 ± 0.3 kcal/mol

CC1=C(C)[C@H:1]2[CH2:2][C@H:3]2O1 → Cc1o[c:3]([CH3:2])[cH:1]c1C (rearrangement): broken C1-C2, C3-H4; formed C2-H4; energy change -28.6 ± 0.3 kcal/mol

CC1=C(C)[C@H:1]2[CH2:2][C@H:3]2O1 → CC1=C(C)[CH2:1][C:3](=[CH2:2])O1 (rearrangement): broken C1-C2, C3-H4; formed C1-H4; energy change -12.5 ± 0.3 kcal/mol

CC1=C(C)[C@H:1]2[CH2:2][C@H:3]2O1 → Cc1o[cH:3][c:1]([CH3:2])c1C (rearrangement): broken C1-H4, C2-C3; formed C2-H4; energy change -26.6 ± 0.3 kcal/mol

CC1=[C:2]([CH3:1])[O:3][C@@H]2C[C@H]12 → CC([C@H]1C[C@H]1[OH:3])=[C:2]=[CH2:1] (rearrangement): broken C1-H4, C2-O3; formed O3-H4; energy change +28.0 ± 0.3 kcal/mol

CC1=C(C)[O:3][C@H:2]2[C@@H]1[CH2:1]2 → C/C(=C(\C)[OH:3])C1[CH:1]=[CH:2]1 (rearrangement): broken C1-H4, C2-O3; formed O3-H4; energy change +36.5 ± 0.3 kcal/mol

C1PN1S[C:2]#[N:1].CO/[N:3]=C(\O)[NH2:4] → CO[N:3](C(O)=[NH:4])[C:2](SN1CP1)=[NH:1] (addition): broken N4-H5; formed N1-H5, C2-N3; energy change -5.2 ± 0.8 kcal/mol

CO/[N:1]=C(/N)[OH:2].N#CSN1CP1 → CO[NH:1]C(N)=[O:2].N#CSN1CP1 (hydrogen shift, carried by another molecule): broken O2-H3; formed N1-H3; energy change -9.0 ± 0.8 kcal/mol

CO/[N:2]=[C:3](/N)O.N#CSN1C[PH:1]1 → CO[N:2]([P:1]1CN1SC#N)[CH:3](N)O (addition): broken P1-H4; formed P1-N2, H4-C3; energy change -10.2 ± 0.8 kcal/mol